Loss of hydrogen chloride, calculated (electronic energies, gas phase; closed-shell steps only; machine-learned potential)

barrier in kJ/mol
CC(=C=O)C1(Cl)NCS1 | CC(=C=O)C1=NCS1.Cl | 42 ± 3
O=NC1(Cl)CCCCO1 | Cl.O=NC1=CCCCO1 | 190 ± 9
O=N[C@]1(Cl)CC[C@@H](Cl)C1(F)F | Cl.O=NC1(Cl)CC=CC1(F)F | 277 ± 3
C#CNC(=S)C(N)(F)Cl | C#CNC(=S)C(=N)F.Cl | 89 ± 3
CC#CCC(=S)OCCl | C=C=C1COC(=S)C1.Cl | 270 ± 3
CSC/C=C(/Cl)CCNN | CSCC=C=CCNN.Cl | 295 ± 3